Calculated reactions (gas phase, electronic energies; relative to separate molecules; closed-shell steps only; from a machine-learned potential)

C=CSCC(=C)Cl
1. C=C(Cl)CCC=S; barrier 112 ± 2 kJ/mol
2. ClC1=CSCCC1; barrier 265 ± 2 kJ/mol
3. C=C=CSC=C.Cl; barrier 301 ± 2 kJ/mol

---

O=N[C@@H](F)[C@H]1CN1
1. C1=NC1.O/N=C/F; barrier 172 ± 2 kJ/mol
2. C1=NC1.O/N=C\F; barrier 193 ± 2 kJ/mol
3. O/N=C(/F)C1CN1; barrier 265 ± 2 kJ/mol
4. O=N[C@@H]1NC[C@@H]1F; barrier 315 ± 2 kJ/mol
5. F.O=N/C=C1\CN1; barrier 320 ± 2 kJ/mol

---

C=C/C=C(\O)C(C)(C)S
1. C/C=C\C(=O)C(C)(C)S; barrier 109 ± 3 kJ/mol
2. C/C=C\C1(O)SC1(C)C; barrier 196 ± 3 kJ/mol
3. C=CCC1(O)SC1(C)C; barrier 196 ± 3 kJ/mol
4. C/C=C/C(=O)C(C)(C)S; barrier 243 ± 3 kJ/mol
5. CC(C)=C(O)/C=C\CS; barrier 247 ± 9 kJ/mol
6. C/C=C/[C@@]1(O)C[C@]1(C)S; barrier 396 ± 3 kJ/mol

---

OC[N+]#CCc1ccco1
1. C=O.[NH+]#CCc1ccco1; barrier 81 ± 3 kJ/mol
2. OCN=C=Cc1ccc[oH+]1; barrier 271 ± 3 kJ/mol
3. C=C=CC(=O)CC#[N+]CO; barrier 356 ± 3 kJ/mol

---

CCC(C)(C)C(C)(Cl)CC
1. C/C=C(\C)C(C)(C)CC.Cl; barrier 187 ± 3 kJ/mol
2. C=C(CC)C(C)(C)CC.Cl; barrier 203 ± 3 kJ/mol
3. C/C=C(/C)C(C)(C)CC.Cl; barrier 206 ± 3 kJ/mol

---

N/N=C1\CCCC=C1CCl
1. NN[C@@]12CCC[C@@H]1/C2=C/Cl; barrier 254 ± 9 kJ/mol
2. NNC1=C(CCl)C=CCC1; barrier 324 ± 3 kJ/mol
3. CCC/C=C(\[C]N=N)CCl; barrier 371 ± 3 kJ/mol
4. N=NC1=C(CCl)CCCC1; barrier 378 ± 3 kJ/mol

---

F[C@@]1(Cl)[C@H]2CN21.O=COC1=CS1
1. O=COC12[CH-][S+]1C1CN1C2(F)Cl; barrier 212 ± 4 kJ/mol

---

CCO/C(C)=[NH+]\[BH2-]C1=[S+][B-]1(C)C
1. BN=C(C)OCC.CB(C)C=S; barrier 247 ± 4 kJ/mol

---

C#C[C@@H]1[C@H]2O[C@@H]12.N#CC1(P)CC1
1. C=C(PC1(C#N)CC1)[C@H]1[C@@H]2O[C@@H]21; barrier 224 ± 9 kJ/mol

---

CC1=C(C#N)CO1
1. C=C(C#N)C(C)=O; barrier 118 ± 2 kJ/mol
2. C=O.CC#CC#N; barrier 283 ± 2 kJ/mol
3. C=C1OCC1=C=N; barrier 294 ± 2 kJ/mol
4. CC1=[O+][CH-]C1C#N; barrier 304 ± 2 kJ/mol
5. C=C=C(C#N)CO; barrier 366 ± 2 kJ/mol

---

CC(C)C(=S)[C@@](C)(Cl)[C@H](C)N
1. CC(C)[C@]1([S-])[NH2+][C@@H](C)[C@]1(C)Cl; barrier 105 ± 3 kJ/mol
2. C/C(N)=C(\C)C(=S)C(C)C.Cl; barrier 190 ± 3 kJ/mol

---

O=C1C=C=NC(=O)S1
1. N#CC=C=O.O=C=S; barrier 33 ± 2 kJ/mol
2. C#CN=C=O.O=C=S; barrier 98 ± 2 kJ/mol
3. O=C1N=C=C=C(O)S1; barrier 250 ± 2 kJ/mol